Lowest calculated barriers found (gas phase, electronic energies; reactants and products apart; closed-shell steps only; machine-learned potential)

# NC(=S)CCF

| product | reaction energy (kcal/mol) | barrier (kcal/mol) | kind |
|---|---|---|---|
| N=C(S)CCF | 12.1 ± 0.4 | 40.2 ± 0.4 | [1,3] hydrogen shift |
| N/C(S)=C\CF | 17.6 ± 0.4 | 59.5 ± 0.4 | [1,3] hydrogen shift |
| C=CC(N)=S.F | 12.8 ± 0.4 | 61.4 ± 0.4 | loss of hydrogen fluoride |
| C=C.NC(F)=S | 24.0 ± 0.4 | 80.3 ± 0.4 | loss of ethylene |
| NC1(F)CCS1 | 10.9 ± 0.4 | 84.3 ± 0.6 |  |
| CCF.N=C=S | 16.2 ± 0.4 | 92.2 ± 0.4 |  |

# C=C1PC1CC.O=C1CC1(O)O

| product | reaction energy (kcal/mol) | barrier (kcal/mol) | kind |
|---|---|---|---|
| CCC1=[PH]=C1CC1(O)CC1(O)O | -32.2 ± 0.8 | 20.3 ± 0.9 | addition |
| CCC1=[PH]=C1COC1CC1(O)O | -15.8 ± 0.8 | 38.1 ± 0.8 | addition |

# CC(C)=C/N=C\F

| product | reaction energy (kcal/mol) | barrier (kcal/mol) | kind |
|---|---|---|---|
| C=C(C)/C=N\CF | 12.8 ± 0.5 | 46.9 ± 0.5 | [1,5] hydrogen shift |
| F.[C-]#[N+]C=C(C)C | 17.1 ± 0.5 | 49.3 ± 0.5 | loss of hydrogen fluoride |
| C[C@H]1C[C@@H]1/N=C\F | 11.5 ± 0.5 | 76.1 ± 0.6 |  |

# N=C=C=C=C1CS1

| product | reaction energy (kcal/mol) | barrier (kcal/mol) | kind |
|---|---|---|---|
| C(=C1C=N1)=C1CS1 | 21.3 ± 0.5 | 58.0 ± 0.6 |  |

# C=CC(COCC)C(=O)O

| product | reaction energy (kcal/mol) | barrier (kcal/mol) | kind |
|---|---|---|---|
| C/C=C/COCC.O=C=O | -7.2 ± 0.4 | 44.9 ± 0.4 | loss of carbon dioxide |
| C=CCCOCC.O=C=O | -5.8 ± 0.4 | 75.9 ± 0.4 | loss of carbon dioxide |
| CCOCC1CCOC1=O | -9.7 ± 0.4 | 77.2 ± 0.4 |  |
| C=CC(=C=O)COCC.O | 32.1 ± 0.4 | 78.5 ± 0.4 | loss of water |
| CCOCC1=CCOC1O | 16.5 ± 0.4 | 82.7 ± 0.4 |  |
| C=CC(C=O)C(=O)O.CC | 5.7 ± 0.4 | 90.9 ± 2.0 | loss of ethane |

# CC1=C(NC#N)CCCC1C

| product | reaction energy (kcal/mol) | barrier (kcal/mol) | kind |
|---|---|---|---|
| [C-]#[N+][C@]1(C)C(=N)CCC[C@@H]1C | 9.7 ± 0.8 | 64.3 ± 0.8 | [2,3] sigmatropic shift |

# C=C(N)C(=C)[SiH2]OC

| product | reaction energy (kcal/mol) | barrier (kcal/mol) | kind |
|---|---|---|---|
| CO[SiH2]C1=C(N)CC1 | 4.0 ± 0.6 | 40.6 ± 0.6 | ring closure (ring of 4) |
| C=C=C(N)C[SiH2]OC | 17.1 ± 0.6 | 50.1 ± 0.6 | [1,3] shift of a group |
| CO[SiH2]C1(C)CC1=N | 18.7 ± 0.6 | 70.1 ± 2.1 |  |

# C=C(C)C1=CC(=O)C=CC1([O-])F

| product | reaction energy (kcal/mol) | barrier (kcal/mol) | kind |
|---|---|---|---|
| C=C(C)C1=CC([O-])=CC(F)C1=O | 5.6 ± 0.8 | 10.0 ± 0.8 | [1,2] shift of a group |

# N=COC(=O)C=N

| product | reaction energy (kcal/mol) | barrier (kcal/mol) | kind |
|---|---|---|---|
| C#N.N=CC(=O)O | 1.9 ± 0.5 | 24.6 ± 0.5 | loss of hydrogen cyanide |
| N=C=C=O.NC=O | 41.1 ± 0.5 | 53.0 ± 0.5 |  |
| N=C=O.NC=C=O | 12.5 ± 0.5 | 68.1 ± 0.5 | loss of isocyanic acid |

# Cc1coc(=N)c(/C=N/N)c1

| product | reaction energy (kcal/mol) | barrier (kcal/mol) | kind |
|---|---|---|---|
| C/C(C=O)=C/C(=C=N)/C=N/N | 29.1 ± 0.8 | 32.6 ± 0.8 | ring opening |
| C[C@@]12[C@H]3C(=CN1N)C(=N)O[C@H]32 | 58.4 ± 0.8 | 107.2 ± 0.8 |  |

# C=C1S[C@H](O)N[C@H](CC)C1=C

| product | reaction energy (kcal/mol) | barrier (kcal/mol) | kind |
|---|---|---|---|
| C=C(C(C)=S)C(CC)NC=O | -15.2 ± 0.8 | 29.8 ± 0.8 |  |
| C=C(C(C)=S)C(CC)/N=C/O | -3.0 ± 0.8 | 35.2 ± 0.8 |  |
| C=C(C(C)=S)C(CC)/N=C\O | 1.8 ± 0.8 | 44.2 ± 0.8 |  |
| C=C1SC=NC(CC)C1=C.O | 2.6 ± 0.8 | 45.4 ± 0.8 | loss of water |
| CCC(NC=O)/C(C)=C1/CS1 | -5.2 ± 0.8 | 58.5 ± 0.8 |  |

# NC(=S)CC1CCC1

| product | reaction energy (kcal/mol) | barrier (kcal/mol) | kind |
|---|---|---|---|
| N=C(S)CC1CCC1 | 10.7 ± 0.6 | 38.2 ± 0.6 | [1,3] hydrogen shift |
| C=C.C=CCC(N)=S | 22.3 ± 0.6 | 67.7 ± 2.1 | retro-[2+2] cycloaddition |
| [NH3+]/C([S-])=C/C1CCC1 | 35.7 ± 0.6 | 74.5 ± 0.6 | [1,3] hydrogen shift |
| CC1CCC1.N=C=S | 16.6 ± 0.6 | 92.7 ± 0.6 |  |